Calculated relative energies of isomers, eV (electronic energies, gas phase; best shapes found; machine-learned potential)

CC(C)(C(=O)[S-])C(F)F < C/C(=C(/O)C[S-])C(F)F < CS/C([O-])=C(\C)C(F)F < CO/C([S-])=C(/C)C(F)F < [CH2-]C(C(=O)SC)C(F)F < [CH2-][SH+]/C([O-])=C(\C)C(F)F
0.00, 0.86 ± 0.03, 0.99 ± 0.03, 1.31 ± 0.03, 2.84 ± 0.03, 3.38 ± 0.03

OCC1=[S+][BH2-]1 < [BH2-]1[SH+]C12CO2 < [BH3-]/[S+]=C1\CO1
0.00, 0.73 ± 0.02, 1.39 ± 0.02

C=C=C(C)C(F)C=C=O < CC1=C(CC=C=O)C1F < C#CO[C@@]1(C)C(=C)[C@@H]1F
0.00, 0.48 ± 0.03, 2.26 ± 0.03

O=C(F)C(F)Cl < O=CC(F)(F)Cl < FC1(F)OC1Cl < F[C@@H]1O[C@@]1(F)Cl
0.00, 0.46 ± 0.02, 1.06 ± 0.02, 1.25 ± 0.02

C=CC1=C(P)CC1 < C=C1C[C@@]2(P)C[C@@H]12 < PC12CC=C1CC2
0.00, 0.40 ± 0.02, 1.45 ± 0.02

C=C(C#N)C(C)CC < C=C(C#N)CCCC < CC[C@@H]1C[C@@]1(C)C#N < C=C(CC)C(C)=C=N < CC[C@]12C[C@@]1(C)C2=N < CCC1CC(C)=C=N1
0.00, 0.07 ± 0.02, 0.28 ± 0.02, 0.99 ± 0.02, 1.90 ± 0.02, 2.92 ± 0.09